[1,5] shift of a group, calculated (gas phase, electronic energies; closed-shell steps only; from a machine-learned potential, ±0.6 kcal/mol)

barrier, reaction energy in kcal/mol
- FCc1ccc(CF)cc1 → C=C1C=CC(F)(CF)C=C1: 89, 23
- FC1C=CC=C1Cl → FC1C=CC(Cl)=C1: 54, -1
- C=C1C(OC)=C(C)N1C#N → COC1=C(CC#N)N=C1C: 67, 14
- NC(=O)c1ccc(Cl)cc1 → NC1(Cl)C=CC(=C=O)C=C1: 120, 47
- C=C/C=C(\CC)C(C)N(C)P → C=C(/C=C\CC)C(C)N(C)P: 74, 2
- CCO/C=N\C#CO → CCC(O)=C=NC=O: 56, -28
- FC1C=CC=C1Cl → FC1(Cl)C=CC=C1: 51, -1
- C/N=c1\ncos1 → CN1S/C1=N\C=O: 34, 21
- C[BH2-]N=C=C/C=[O+]\C → C[BH2-][N+](C)=C=CC=O: 73, 9
- CC1=NC(C)C=C1N → Cc1c(N)ccn1C: 56, 0
- C=C(C)/C=C(\OC=N)C(C)S → C/C(=C/C(=O)C(C)S)CC=N: 41, -12
- CC1=NC(C)C=C1N → CC1=C(N)C(C)C=N1: 50, 6